Isomers, calculated energies in kcal/mol (gas phase, no zero-point energy; best shapes found; machine-learned potential)

CNC#CC1CCCN1 < C=CCC(=C=CN)NC < C=CCC(N)C#CNC < CNC#C[C@H]1C[C@@H](C)N1 < C=CCC1[NH2+]/C1=C\[N-]C
0.0, 4.8 ± 0.6, 9.8 ± 0.6, 15.5 ± 0.6, 38.3 ± 0.6

CC(=O)C(O)c1ccco1 < CC(O)(C=O)c1ccco1 < CC(=O)/C=C1/C=CC(O)O1 < C/C(O)=C(\O)c1ccco1 < C=C(O)C(O)c1ccco1 < CC(=O)[C@H]1O[C@]12CC=CO2 < CC(=O)[C@H]1O[C@]12C=CCO2 < C=C1O[C@H]2CC=C(O2)[C@@H]1O < O=C1C[C@H]2[CH-]C=C([OH+]2)[C@H]1O
0.0, 3.9 ± 0.4, 4.1 ± 0.4, 7.4 ± 0.4, 13.0 ± 0.4, 25.7 ± 0.4, 26.8 ± 0.4, 50.9 ± 0.4, 81.7 ± 0.4

C1=C2[BH-]3CC32[NH+]=N1 < B1CC2=NNC=C12 < B1CC2=N[NH2+][C-]=C12
0.0, 2.3 ± 0.5, 70.2 ± 0.5

CSCC(=O)CO < CS/C=C(\O)CO < CSC/C(O)=C\O < COCC(=O)CS
0.0, 8.2 ± 0.5, 11.6 ± 0.5, 13.0 ± 0.5

Nc1ccc(CC(=O)CO)cc1 < NC1=C[C@H]2OCC(=O)C[C@@H]2C=C1 < N=C1C=CC(CC(=O)CO)=CC1
0.0, 26.2 ± 0.8, 28.5 ± 0.8

O=C1COC(O)C1 < O=C(/C=C\O)CO < O=C/C=C(\O)CO < O=CCC(=O)CO < O=C(/C=C/O)CO < O=C/C=C(/O)CO < O=CC/C(O)=C\O < O=CCC1(O)CO1 < O/C=C1/CC(O)O1 < O/C=C1\CC(O)O1
0.0, 1.3 ± 0.3, 5.0 ± 0.3, 7.1 ± 0.3, 8.9 ± 0.3, 10.6 ± 0.3, 17.3 ± 0.3, 24.4 ± 0.3, 28.7 ± 0.3, 32.1 ± 0.3